Easiest computed reactions found for O=[N+]([O-])/C=C\C(F)(F)F, by partner (electronic energies, gas phase; relative to separate molecules; products apart, ions in contact; ±0.8 kcal/mol)

| partner | products | barrier (kcal/mol) | reaction energy (kcal/mol) |
|---|---|---|---|
| methanethiol | CS/C=C\C(F)(F)F.O=NO | 39 | -16 |
| hydrazoic acid | O=[N+]([O-])[C@H]1N=NN[C@H]1C(F)(F)F | 16 | -25 |
| hydrogen chloride | O=[N+](O)/C=C\C(F)(F)F.[Cl-] | 31 | 29 |
| trimethylphosphine | CP1(C)(C)ON(/C=C\C(F)(F)F)O1 | 13 | -22 |
| hydrogen fluoride | F/C=C\C(F)(F)F.O=NO | 44 | -2 |